Loss of hydrogen sulfide, calculated (electronic energies, gas phase; products apart; closed-shell steps only)

barrier, reaction energy in kcal/mol
- C=C(CC)C(S)OO → C=C(/C=[O+]/[O-])CC.S: 40.1 ± 0.6, 39.6 ± 0.6
- NC1(S)CCNNC1 → N=C1CCNNC1.S: 42.5 ± 0.6, 17.2 ± 0.6
- C/C(=C/N)N(S)C=O → C/C(C=N)=N/C=O.S: 45.4 ± 2.1, 13.2 ± 0.6
- CO[C@@H]1[C@@H]2CO[C@H]1[C@]2(N)S → CO[C@H]1[C@H]2OC[C@@H]1C2=N.S: 46.6 ± 0.7, 22.1 ± 0.7
- CCC(=O)C(O)(F)S → CCC(=O)C(=O)F.S: 47.5 ± 0.6, 6.7 ± 0.6
- COC(C)(S)/C(Cl)=C/O → CO/C(C)=C(/Cl)C=O.S: 57.3 ± 0.7, 12.8 ± 0.6
- CCC(C)(C)/C=N/S → CCC(C)(C)C#N.S: 58.0 ± 2.1, -8.9 ± 0.6
- CC1=CC[C@H](S)O[C@]1(C)Cl → CC1=CC=COC1(C)Cl.S: 59.5 ± 0.7, 12.3 ± 0.7
- CC(S)(CN)CS → C=C(CN)CS.S: 62.1 ± 0.5, 22.0 ± 0.5
- CC(S)(CN)CS → C/C(=C\S)CN.S: 67.8 ± 0.5, 19.9 ± 0.5
- CNC1=C(Cl)CCC1CS → C=C1CCC(Cl)=C1NC.S: 74.1 ± 0.7, 16.5 ± 0.7
- CC/C(O)=C(\S)C(C)C → CCC(O)=C=C(C)C.S: 87.8 ± 0.6, 32.2 ± 0.6